Calculated reaction path (gas phase, electronic energies; ±0.6 kcal/mol)

CC(=S)OC(=O)C#N → C=C=S.N#CC(=O)O

Reactant (Å):
C -1.61 -0.30 -0.40
C -0.77 0.88 -0.10
S -1.21 2.33 0.41
O 0.60 0.65 -0.40
C 1.29 -0.07 0.50
O 0.87 -0.53 1.52
C 2.67 -0.23 0.05
N 3.78 -0.37 -0.26
H -1.30 -1.14 0.23
H -1.47 -0.59 -1.44
H -2.66 -0.07 -0.21

Transition state (Å), 36.2 kcal/mol above it:
C -1.73 -0.14 -0.05
C -1.46 1.23 -0.05
S -1.23 2.71 0.08
O 0.93 0.72 -0.63
C 1.35 -0.24 0.03
O 0.69 -1.04 0.75
C 2.82 -0.50 -0.02
N 3.96 -0.69 -0.07
H -0.76 -0.61 0.44
H -1.72 -0.52 -1.07
H -2.64 -0.37 0.48

Product (Å), at 12.9 kcal/mol:
C -2.22 -0.04 -0.13
C -1.81 1.16 0.23
S -1.27 2.55 0.66
O 1.13 0.38 -1.26
C 1.53 -0.20 -0.29
O 0.79 -0.71 0.69
C 2.95 -0.44 -0.03
N 4.09 -0.61 0.12
H -0.15 -0.50 0.49
H -2.04 -0.39 -1.14
H -2.81 -0.64 0.55

Changing bonds at start, saddle and product (Å; atoms numbered as listed): C1-H9 1.09, 1.18, 2.21; C2-O4 1.42, 2.52, 3.39; O6-H9 2.60, 1.55, 0.98


CC(O)(Cl)SCN → CC(=O)SCN.Cl (loss of hydrogen chloride)

Reactant (Å):
C -1.23 1.49 -1.29
C -0.74 0.53 -0.22
O 0.17 1.12 0.65
Cl -2.19 0.02 0.77
S 0.04 -0.89 -1.00
C 0.70 -1.74 0.49
N 1.96 -1.29 1.00
H -1.93 0.99 -1.96
H -0.37 1.85 -1.85
H -1.74 2.32 -0.81
H -0.29 1.83 1.12
H 0.77 -2.78 0.19
H -0.07 -1.66 1.25
H 2.69 -1.40 0.31
H 1.90 -0.31 1.23

Transition state (Å), 20.0 kcal/mol above it:
C -1.17 1.48 -1.36
C -0.45 0.56 -0.44
O 0.09 1.00 0.67
Cl -2.51 0.38 1.16
S 0.05 -0.94 -1.04
C 0.76 -1.68 0.52
N 2.04 -1.23 0.94
H -1.87 0.94 -1.98
H -0.42 1.97 -1.99
H -1.70 2.23 -0.77
H -0.74 1.25 1.21
H 0.78 -2.74 0.28
H -0.00 -1.48 1.26
H 2.77 -1.42 0.27
H 2.03 -0.25 1.17

Product (Å), at -10.0 kcal/mol:
C -1.40 1.11 -1.26
C -0.57 0.19 -0.40
O -0.46 0.34 0.80
Cl -1.83 2.90 1.95
S 0.24 -1.10 -1.27
C 1.10 -1.89 0.15
N 2.16 -1.16 0.76
H -1.47 0.75 -2.28
H -0.96 2.10 -1.24
H -2.40 1.18 -0.82
H -1.26 1.80 1.57
H 1.47 -2.83 -0.26
H 0.33 -2.10 0.89
H 2.89 -0.92 0.11
H 1.81 -0.31 1.18

Changing bonds at start, saddle and product (Å; atoms numbered as listed): C2-Cl4 1.83, 2.61, 3.80; O3-H11 0.96, 1.01, 1.84; Cl4-H11 2.65, 1.97, 1.30


CN1NSCCP1O → CCSNN(C)P=O

Reactant (Å):
C 1.78 -1.23 -1.19
N 0.97 -0.10 -0.76
N 1.41 0.43 0.47
S 0.62 -0.11 1.87
C -1.10 0.34 1.53
C -1.60 -0.30 0.24
P -0.63 0.06 -1.29
O -0.81 1.69 -1.34
H 2.82 -0.92 -1.29
H 1.42 -1.57 -2.16
H 1.73 -2.06 -0.49
H 1.44 1.44 0.41
H -1.19 1.43 1.52
H -1.67 -0.01 2.39
H -2.63 0.01 0.04
H -1.59 -1.39 0.35
H -0.82 2.12 -0.48

Transition state (Å), 56.9 kcal/mol above it:
C 1.68 -1.45 -1.04
N 1.04 -0.16 -0.86
N 1.51 0.53 0.29
S 0.75 0.02 1.74
C -1.00 0.50 1.56
C -1.66 0.05 0.26
P -0.37 0.25 -1.60
O -0.52 1.79 -1.34
H 2.75 -1.30 -1.22
H 1.23 -1.95 -1.90
H 1.55 -2.07 -0.15
H 1.35 1.52 0.12
H -1.07 1.59 1.67
H -1.47 0.05 2.44
H -2.72 0.33 0.24
H -1.61 -1.03 0.14
H -1.27 1.16 -0.52

Product (Å), at -5.9 kcal/mol:
C 1.40 -1.45 -1.21
N 1.06 -0.05 -1.03
N 1.60 0.53 0.14
S 0.82 0.10 1.60
C -0.87 0.73 1.43
C -1.86 -0.29 0.89
P 0.24 0.86 -2.14
O 0.14 2.23 -1.60
H 2.48 -1.56 -1.27
H 0.94 -1.79 -2.13
H 1.01 -2.03 -0.38
H 1.53 1.54 0.00
H -0.82 1.62 0.80
H -1.15 1.05 2.43
H -2.86 0.14 0.85
H -1.90 -1.17 1.53
H -1.59 -0.62 -0.11

Changing bonds at start, saddle and product (Å; atoms numbered as listed): C6-P7 1.85, 2.27, 3.87; O8-H17 0.96, 1.27, 3.65; C6-H17 2.64, 1.41, 1.09